Computed barriers for different R in [R]CN=C=S with formonitrile oxide ([3+2] cycloaddition) (gas phase, no zero-point energy; relative to separate molecules; lowest routes found; machine-learned potential)

R = methoxymethyl: C#[N+][O-].COCCN=C=S → COCC/N=c1\oncs1

R,barrier / kcal/mol,reaction energy / kcal/mol
formyl,14.0 ± 0.6,-35.0 ± 0.6
2-thienyl,15.2 ± 0.8,-34.3 ± 0.9
carboxymethyl,13.3 ± 0.8,-34.5 ± 0.8
4-cyanophenyl,13.5 ± 1.1,-35.4 ± 1.1
4-pyridyl,13.7 ± 0.9,-35.1 ± 0.9
hydroxy,11.0 ± 0.6,-34.8 ± 0.6
methoxymethyl,14.6 ± 0.7,-33.1 ± 0.7
methylthio,17.4 ± 0.6,-34.0 ± 0.7
2-furyl,16.6 ± 0.8,-34.3 ± 0.9
4-(trifluoromethyl)phenyl,13.5 ± 1.2,-34.8 ± 1.2
hydroxymethyl,15.9 ± 0.6,-34.5 ± 0.7
allyl,15.2 ± 0.7,-32.6 ± 0.7
silyl,13.6 ± 0.6,-34.5 ± 0.6
H,14.3 ± 0.5,-33.4 ± 0.5